Loss of formic acid: 4 computed examples (gas phase, no zero-point energy; closed-shell steps only; from a machine-learned potential)

(barrier; kcal/mol)
- C/C=C(\N)C(C)(O)OC=O → C=C(O)/C(N)=C/C.O=CO: 30.4 ± 0.7
- C/C=C(\N)C(C)(O)OC=O → C/C=C(\N)C(C)=O.O=CO: 34.1 ± 0.7
- CCCSC(O)O → CCCS.O=CO: 38.5 ± 0.5
- CC(OCO)C(C)(C)C → CCC(C)(C)C.O=CO: 90.1 ± 2.0